Substituent effects on [R]C1=CCC1 with hydrazoic acid ([3+2] cycloaddition), computed (gas phase, electronic energies; relative to separate molecules; lowest routes found; from a machine-learned potential, ±0.6 kcal/mol)

R = silyl: [N-]=[N+]=N.[SiH3]C1=CCC1 → [SiH3][C@@]12CC[C@@H]1NN=N2

| R | barrier (kcal/mol) | reaction energy (kcal/mol) |
|---|---|---|
| propynyl | 21.6 | -25.5 |
| H | 20.1 | -30.5 |
| bromo | 21.9 | -29.3 |
| silyl | 18.8 | -27.4 |
| isopropyl | 21.1 | -30.9 |